Lowest calculated barriers found (electronic energies, gas phase; reactants and products apart; closed-shell steps only; from a machine-learned potential)

Reactions of C=C(N)CC(C)(C)SC

| product | barrier (kJ/mol) | reaction energy (kJ/mol) |
|---|---|---|
| C=C(C)N.C=C(C)SC | 249 ± 3 | 92 ± 3 |
| CSC(C)(C)CC(C)=N | 270 ± 3 | -8 ± 3 |
| C=C(C)CC(=C)N.CS | 308 ± 3 | 95 ± 3 |
| C=C([NH3+])[CH-]C(C)(C)SC | 316 ± 3 | 240 ± 3 |
| [CH-]=C([NH3+])CC(C)(C)SC | 331 ± 3 | 312 ± 3 |
| CCC(=N)CC(C)(C)S | 333 ± 9 | -15 ± 3 |

Reactions of C/C=N/NCO.CC(F)C=O

| product | barrier (kJ/mol) | reaction energy (kJ/mol) |
|---|---|---|
| C[C@H](/N=N/CO)[C@H](O)[C@@H](C)F | 85 ± 3 | -68 ± 3 |
| C[C@@H](F)[C@@H](O)[C@@H](C)/N=N\CO | 157 ± 3 | -16 ± 3 |

Reactions of C#C[C@@](C)(F)[C@H](C)OC

| product | barrier (kJ/mol) | reaction energy (kJ/mol) |
|---|---|---|
| C#C/C(C)=C(/C)OC.F | 261 ± 3 | 37 ± 3 |
| CC=C=C(C)F.CC=O | 385 ± 3 | 8 ± 3 |

Reactions of C[C@H](CCOCC#N)[C@@H](C)O

| product | barrier (kJ/mol) | reaction energy (kJ/mol) |
|---|---|---|
| C=C=N.C[C@H](CC=O)[C@@H](C)O | 259 ± 3 | 111 ± 3 |
| C=CC(C)CCOCC#N.O | 312 ± 3 | 68 ± 3 |
| C[C@H](C[C@@H]1N[C]CO1)[C@@H](C)O | 333 ± 3 | 116 ± 3 |
| CC[C@@H](C)[C@@H](C)O.N#CC=O | 378 ± 3 | 56 ± 3 |
| C.CC(C=O)CCOCC#N | 383 ± 3 | 59 ± 3 |
| CC=O.CCCCOCC#N | 384 ± 3 | 64 ± 3 |

Reactions of CCN(CCF)/N=C/O

| product | barrier (kJ/mol) | reaction energy (kJ/mol) |
|---|---|---|
| CCN(CCF)NC=O | 151 ± 3 | -37 ± 3 |
| CC[NH+](CCF)/N=[C-]/O | 209 ± 3 | 169 ± 3 |
| C=C.OC/N=N/CCF | 259 ± 3 | 120 ± 3 |
| C=CF.CC/N=N/CO | 264 ± 3 | 101 ± 3 |
| CC/N=C/CF.N=CO | 298 ± 3 | -27 ± 3 |

Reactions of NSOC(=O)O

| product | barrier (kJ/mol) | reaction energy (kJ/mol) |
|---|---|---|
| O=C=O.[NH3+]S[O-] | 111 ± 2 | 102 ± 2 |
| N=S.O=C(O)O | 118 ± 2 | 118 ± 9 |
| NSO.O=C=O | 176 ± 2 | -14 ± 2 |

Reactions of C=CC(N)(Cl)C1CSC1

| product | barrier (kJ/mol) | reaction energy (kJ/mol) |
|---|---|---|
| C=CC(=N)C1CSC1.Cl | 83 ± 3 | 61 ± 3 |
| C=CC(N)=C1CSC1.Cl | 111 ± 3 | 62 ± 3 |
| C=C=C(N)C1CSC1.Cl | 158 ± 3 | 132 ± 3 |
| C=C[C@@]1(N)CSC[C@@H]1Cl | 197 ± 3 | -60 ± 3 |

Reactions of CC1(Cl)OCC(S)=CS1

| product | barrier (kJ/mol) | reaction energy (kJ/mol) |
|---|---|---|
| C=C1OCC(S)=CS1.Cl | 145 ± 3 | 90 ± 3 |
| C=C(S)C(Cl)SC(C)=O | 173 ± 3 | -14 ± 3 |
| CC1(Cl)OCC(=S)CS1 | 249 ± 3 | 2 ± 3 |
| CC(=O)S/C=C(/S)CCl | 254 ± 3 | -26 ± 3 |